Reactions found by calculation (gas phase, electronic energies; reactants and products apart)

O=[C:3]=C(O)[BH:2][CH3:1]>>O=[C:3](C(O)=[BH:2])[CH3:1]
broken C1–B2; formed C1–C3
barrier 41.5 ± 0.5 kcal/mol   ΔE = 22.4 ± 0.4 kcal/mol

CB[C:1]([OH:2])=[C:3]=O>>CB[CH:1]=[O:2].[O+]#[C-:3]
broken C1–C3, O2–H4; formed C1–H4
barrier 70.5 ± 0.6 kcal/mol   ΔE = 5.7 ± 0.4 kcal/mol


CC(=O)OC(=O)[CH2:1]C#[C:2]C.[CH:3]#[N:4]>>CC(=O)OC(=O)[CH:1]=C=[C:2](C)[CH:3]=[NH:4]
broken C1–H5; formed C2–C3, H5–N4
barrier 34.1 ± 0.8 kcal/mol   ΔE = -12.4 ± 0.8 kcal/mol

CC(=O)OC(=O)C[C:1]#C[CH3:2].[CH:3]#[N:4]>>CC(=O)OC(=O)C[C:1](=C=[CH2:2])[CH:3]=[NH:4]
broken C2–H5; formed C1–C3, H5–N4
barrier 34.9 ± 0.9 kcal/mol   ΔE = -11.5 ± 0.8 kcal/mol

CC(=O)OC(=O)C[C:1]#C[CH3:2].[CH:3]#[N:4]>>CC(=O)OC(=O)C[C:1](=C=[CH2:2])[N:4]=[CH2:3]
broken C2–H5; formed C1–N4, H5–C3
barrier 44.3 ± 0.8 kcal/mol   ΔE = -0.1 ± 0.8 kcal/mol

CC(=O)O[C:2](=O)[CH2:1]C#[C:3]C.[CH:4]#[N:5]>>CC(=O)O[C:2](=O)/[CH:4]=[N:5]\[C:3](C)=C=[CH2:1]
broken C1–C2; formed C2–C4, C3–N5
barrier 54.0 ± 0.9 kcal/mol   ΔE = 1.0 ± 0.8 kcal/mol


F[B:4](F)[F:5].O[CH2:3][CH2:1][F:2]>>F[B:4](F)[F:2].O[CH:3]([CH3:1])[F:5]
broken C1–F2, C3–H6, B4–F5; formed C1–H6, F2–B4, C3–F5
barrier 33.6 ± 0.6 kcal/mol   ΔE = -12.0 ± 0.6 kcal/mol


CC(C)(C)CC(=O)[O:1][C:2](C)=O.[SH2:3]>>CC(C)(C)CC(=O)[OH:1].C[C:2](=O)[SH:3]
broken O1–C2, S3–H4; formed O1–H4, C2–S3
barrier 43.8 ± 0.8 kcal/mol   ΔE = -4.4 ± 0.8 kcal/mol